Computed activation energies (electronic energies, gas phase; machine-learned potential)

From O=C(O)CC1=CC(C2CC2)C1

| product | barrier (eV) | kind |
|---|---|---|
| C=C(/C=C/C1CC1)CC(=O)O | 1.44 ± 0.02 | ring opening |
| C=C(/C=C\C1CC1)CC(=O)O | 1.70 ± 0.02 | ring opening |
| C1=CC1.O=C(O)CC1C=CC1 | 3.22 ± 0.02 |  |
| O=C1C[C@@H]2C[C@@H](C3CC3)[C@H]2O1 | 3.26 ± 0.02 |  |
| OC1(O)CC2=C[C@@H](C3CC3)[C@H]21 | 3.81 ± 0.02 |  |
| C1CC1.O=C(O)CC1=CC=C1 | 4.40 ± 0.09 |  |


From CP(C)C1C=C(F)C1

| product | barrier (eV) | kind |
|---|---|---|
| C=C(F)/C=C/P(C)C | 1.39 ± 0.02 | ring opening |
| C=C(F)/C=C\P(C)C | 1.51 ± 0.03 | ring opening |
| C=PC.FC1C=CC1 | 2.45 ± 0.02 |  |
| CP(C)C1(F)C=CC1 | 2.68 ± 0.03 | [1,3] shift of a group |
| CPC.FC1=CC=C1 | 3.75 ± 0.09 |  |


From OC1C=CC1

| product | barrier (eV) | kind |
|---|---|---|
| C=C/C=C/O | 1.15 ± 0.01 | ring opening |
| C=C/C=C\O | 1.81 ± 0.01 | ring opening |
| C=CCC=O | 3.07 ± 0.09 |  |
| C/C=C\C=O | 3.30 ± 0.01 |  |
| C1C[C@H]2O[C@@H]12 | 3.34 ± 0.01 |  |
| O=C1C=CC1.[H][H] | 3.85 ± 0.01 | loss of hydrogen |


From CS(=O)C1C=C(CF)C1

| product | barrier (eV) | kind |
|---|---|---|
| CSOC1(CF)C=CC1 | 1.11 ± 0.03 | [2,3] sigmatropic shift |
| C=C(/C=C\S(C)=O)CF | 1.46 ± 0.03 | ring opening |
| C=C(/C=C/S(C)=O)CF | 1.56 ± 0.03 | ring opening |
| [CH2-][S+](O)C1C=C(CF)C1 | 2.18 ± 0.03 | [1,3] hydrogen shift |
| C[S+](O)[C-]1C=C(CF)C1 | 2.20 ± 0.03 | [1,3] hydrogen shift |
| C=C(CF)CC#S(C)=O | 3.31 ± 0.03 |  |